Computed reactions and their energies (gas phase, electronic energies; reactants and products apart; machine-learned potential, ±0.6 kcal/mol)

reaction, reaction energy (kcal/mol)
BrC[C@@]12C[C@@H]1N2.C=CCCC=S>>C[C@H](CCC=S)N1[C@H]2C[C@]21CBr,-22
C=C(CC)OC(C)=C=O>>CC#COCC(=O)CC,12
C=C(CC)OC(C)=C=O>>C=C=C=O.CCC(C)=O,12
C=C(CC)OC(C)=C=O>>C=C1CCC(C)(C=O)O1,-29
C=C(CC)OC(C)=C=O>>C#CCC.CC(=O)C=O,13
C=C(CC)OC(C)=C=O>>C=C=CC.CC(=O)C=O,12
CCN1NC(C=S)=C1Br>>CC/N=C(\Br)C(=N)C=S,-35
CCN1NC(C=S)=C1Br>>CC/N=C(\Br)C12[CH-][S+]1N2,-24
CCN1NC(C=S)=C1Br>>CC[N+]1=N/C(=C\S)[C-]1Br,19
CCN1NC(C=S)=C1Br>>CC[N+]1=NC(C=S)[C-]1Br,24
C=NC1(C#N)SCC1=C>>C#N.C=C1CSC1=C=N,25
C=NC1(C#N)SCC1=C>>C=C(C=S)/C(C#N)=N\C,-3
C=NC1(C#N)SCC1=C>>N#CC12NCCC1=CS2,-3
C=NC1(C#N)SCC1=C>>C#CCS/C(C#N)=N\C,14
C=NC1(C#N)SCC1=C>>C#CCSC(=C=N)N=C,38
C/N=C\C#COC(C)Cl>>C/N=C\C=C=O.C=CCl,-12
C/N=C\C#COC(C)Cl>>C=NC=C=COC(C)Cl,-7
C/N=C\C#COC(C)Cl>>C=COC#C/C=N\C.Cl,21
C/N=C\C#COC(C)Cl>>C/N=C\C#CO.C=CCl,21
C/N=C\C#COC(C)Cl>>C\N=C/C=[C-]/[O+]=C(/C)Cl,39
C1NC2=C1CN2>>C=C1CNC1=N,-70
C1NC2=C1CN2>>C1N[C@@]23N[C@@H]2[C@@H]13,1
C1NC2=C1CN2>>C1N=C2NCC12,-25
CCNC1(CNCO)CO1>>C=O.CCNC1(CN)CO1,17
CCNC1(CNCO)CO1>>C=NCC1(NCC)CO1.O,11
CCNC1(CNCO)CO1>>CC/N=C(\CO)CNCO,-8
CCNC1(CNCO)CO1>>CC[NH2+]C1(CNCO)[CH-]O1,64
CCNC1(CNCO)CO1>>CCN/C(=C\O)CNCO,-10
C[C@@]1(N)NC[C@@]1(Cl)CCS>>CC(=N)C1(CCS)CN1.Cl,16
C[C@@]1(N)NC[C@@]1(Cl)CCS>>CC(=N)NCC(Cl)CCS,-18
C[C@@]1(N)NC[C@@]1(Cl)CCS>>CC(=N)C(Cl)(CN)CCS,-7
C[C@@]1(N)NC[C@@]1(Cl)CCS>>CC1=NCC1(Cl)CCS.N,13